Isomers, calculated energies in eV (gas phase, no zero-point energy; best shapes found; ±0.04 eV)

isomer,energy
CC(C)CNC(=O)COS(C)(=O)=O,0.00
CC(C)C/N=C(\O)COS(C)(=O)=O,0.63
CC(C)CN/C(O)=C\OS(C)(=O)=O,1.19
C=S(=O)(O)OCC(=O)NCC(C)C,2.13

isomer,energy
C[C@@H]1CN(CN)O[C@H]1C,0.00
C/C=C(\C)CN(O)CN,0.51
C=CC(C)CN(O)CN,0.60